Easiest reactions found, calculated (gas phase, no zero-point energy; ±0.6 kcal/mol)

From C#CC(=C)C#CC(N)=O

| product | barrier (kcal/mol) | reaction energy (kcal/mol) | kind |
|---|---|---|---|
| C#CC(=C)C#CC(=N)O | 46 | 11 | [1,3] hydrogen shift |
| C#CC(=C)C1=CC(=N)O1 | 108 | 12 |  |